[3,3] sigmatropic shift, calculated (gas phase, electronic energies; closed-shell steps only)

barrier, reaction energy in eV
C#CCOC#C | C=C=CC=C=O | 0.87 ± 0.01 | -2.00 ± 0.01
C#CSC(CCC)/N=C/C | CCC/C=N/C(C)C=C=S | 0.87 ± 0.03 | -0.59 ± 0.03
C/C=C\OPC(=S)Cl | CC(C=O)SC(=P)Cl | 1.06 ± 0.02 | 0.27 ± 0.02
C#CC(C)(CO)SC#N | CC(=C=CN=C=S)CO | 1.15 ± 0.03 | -0.23 ± 0.03
C=C=C(C)C(O)C1=CC1 | CC#CCC1C/C1=C/O | 1.29 ± 0.02 | -0.90 ± 0.02
CC1(C)NP(Cl)C1(CF)N=O | C[C-](C)[NH+]=P1(Cl)ON=C1CF | 1.32 ± 0.03 | 0.03 ± 0.03
C=C=C(CN=C)SC | C=NCCC#CSC | 1.46 ± 0.02 | -0.03 ± 0.02
C=NC(=C)CC(C)=N | C=C=NCNC(=C)C | 1.69 ± 0.02 | 0.58 ± 0.02
C=NC1CC=C1C=O | C1=CC/C=N/COC=1 | 2.30 ± 0.03 | 1.19 ± 0.02
C=C(C)OC(=S)C=N | CC(=O)CNC=C=S | 2.39 ± 0.02 | 0.25 ± 0.02
CC1C=CC(=S)C1 | C=C1SC1/C=C/C | 3.14 ± 0.09 | 1.29 ± 0.02
O=C=Cc1cc(Br)cs1 | O=C1C=C=CC1(Br)C=S | 3.85 ± 0.03 | 3.31 ± 0.03